Lowest calculated barriers found (gas phase, no zero-point energy; relative to separate molecules; products apart, ions in contact)

{"reactant": "CS/C(C)=C/O.NC#CS", "reactions_kj_mol": [{"product": "CS[C@H](C)[C@@H](O)C(N)=C=S", "barrier": 53, "reaction_energy": -145, "error": 3, "type": "addition"}, {"product": "CSC(C)(CO)C(N)=C=S", "barrier": 95, "reaction_energy": -136, "error": 3, "type": "addition"}]}

{"reactant": "CC1=C(C)/C(=N/S)OCC1", "reactions_kj_mol": [{"product": "CC1=C(C)/C(=[NH+]/[S-])OCC1", "barrier": 207, "reaction_energy": 41, "error": 3, "type": "[1,2] hydrogen shift"}, {"product": "C=C(C)C(C)=C=NS.C=O", "barrier": 289, "reaction_energy": 224, "error": 3, "type": "retro-[4+2] cycloaddition"}, {"product": "CC(/C=N/S)=C(\\C)CC=O", "barrier": 370, "reaction_energy": 71, "error": 3}, {"product": "C=C1CCOC(NS)=C1C", "barrier": 373, "reaction_energy": 54, "error": 3, "type": "[1,5] hydrogen shift"}]}

{"reactant": "CSC#CC(N)(CO)C1CC1", "reactions_kj_mol": [{"product": "C=O.CSC=C=C(N)C1CC1", "barrier": 195, "reaction_energy": 80, "error": 3, "type": "loss of formaldehyde"}, {"product": "CO.CSC#CC(=N)C1CC1", "barrier": 299, "reaction_energy": 79, "error": 9, "type": "loss of methanol"}, {"product": "CS/C=C1/OCC1(N)C1CC1", "barrier": 311, "reaction_energy": -32, "error": 3}, {"product": "C#CSC.N=C(CO)C1CC1", "barrier": 319, "reaction_energy": 79, "error": 3}, {"product": "CS/C=C1/NC1(CO)C1CC1", "barrier": 367, "reaction_energy": 21, "error": 4}, {"product": "C=O.CSC#CC(N)C1CC1", "barrier": 394, "reaction_energy": 102, "error": 3, "type": "loss of formaldehyde"}]}

{"reactant": "C=C(O)OC1CCCN1", "reactions_kj_mol": [{"product": "C1=NCCC1.CC(=O)O", "barrier": 77, "reaction_energy": -58, "error": 3, "type": "loss of acetic acid"}, {"product": "C=C(O)O.[C]1CCCN1", "barrier": 177, "reaction_energy": 192, "error": 3}, {"product": "C=C=O.OC1CCCN1", "barrier": 181, "reaction_energy": 61, "error": 3, "type": "loss of ketene"}, {"product": "C#COC1CCCN1.O", "barrier": 373, "reaction_energy": 174, "error": 3, "type": "loss of water"}]}

{"reactant": "C=CSN1CCO1", "reactions_kj_mol": [{"product": "C1=NOC1.CC=S", "barrier": 152, "reaction_energy": 16, "error": 2}, {"product": "C=CSN=C.C=O", "barrier": 276, "reaction_energy": -105, "error": 9, "type": "retro-[2+2] cycloaddition"}]}

{"reactant": "N=C([O-])CC(=O)O", "reactions_kj_mol": [{"product": "O=C1CC([O-])(O)N1", "barrier": 147, "reaction_energy": 146, "error": 2, "type": "ring closure (ring of 4)"}, {"product": "C=C([O-])O.N=C=O", "barrier": 207, "reaction_energy": 127, "error": 2, "type": "dissociation"}, {"product": "NC(=O)/C=C(/[O-])O", "barrier": 237, "reaction_energy": 12, "error": 2, "type": "[1,3] hydrogen shift"}]}

{"reactant": "C=CN1[C@H]2CC[C@H]2[C@H]1C", "reactions_kj_mol": [{"product": "C=C[C@@H]1CC[C@@H]1/N=C/C", "barrier": 182, "reaction_energy": -46, "error": 3}, {"product": "C/C=N\\[C@H](C)[C@H]1C=CC1", "barrier": 215, "reaction_energy": -19, "error": 3}, {"product": "C=CN[C@H](C)[C@H]1C=CC1", "barrier": 266, "reaction_energy": -11, "error": 9}, {"product": "C=CN(C=C)C1CCC1", "barrier": 407, "reaction_energy": -8, "error": 3}]}

{"reactant": "CC/C=C\\NS.CC1=NCN=C1", "reactions_kj_mol": [{"product": "CC[C@H](/C=N/S)[C@@H]1NCN=C1C", "barrier": 91, "reaction_energy": -70, "error": 4, "type": "addition"}]}